[1,3] shift of a group, calculated barrier and reaction energy (electronic energies, gas phase; closed-shell steps only)

barrier, reaction energy in eV
C=C=C(Cl)[C@H]1C[C@@H](C)S1 → C=C1SC(C)CC=C1Cl: 2.22 ± 0.03, -1.51 ± 0.03
NC=C=CCF → C=C/C(F)=C/N: 2.43 ± 0.02, -0.89 ± 0.02
C/C=C(\N)OPC → C/C=C(/[O-])[NH2+]PC: 1.59 ± 0.02, 1.24 ± 0.02
C#CC1(C)C[SiH2]1 → CC1=C=CC[SiH2]1: 2.14 ± 0.09, 0.05 ± 0.02
CC1NN(C)C(=O)C(=S)O1 → CC1NN(C)C(=O)C(=O)S1: 1.37 ± 0.03, -0.33 ± 0.03
C=C(N(C)F)N(C)OCl → C/N=C(\COCl)N(C)F: 1.67 ± 0.09, -1.20 ± 0.03
CNC(=S)C1CC1 → C[NH+]1CCC=C1[S-]: 2.74 ± 0.09, 0.45 ± 0.02
C[C@]1(F)CC[C@@]1(F)C(N)=O → CC1(F)CCOC(N)=C1F: 3.15 ± 0.09, 0.57 ± 0.03
N#CC(=O)C1(CN)CC1 → N#CC1=C(CN)CCO1: 2.37 ± 0.03, -0.30 ± 0.03
C=C(OC)OC#CCO → C=C(OC)C(=C=O)CO: 2.42 ± 0.02, -1.90 ± 0.02
CCC#CSCCC → CCCC(=C=S)CC: 2.67 ± 0.03, -0.55 ± 0.02
CCOB(C)CC=O → C=COB(C)OCC: 1.10 ± 0.03, -0.82 ± 0.02
NC1C=CS[SiH2]1 → N/C=C/C1[SiH2]S1: 2.55 ± 0.02, 0.63 ± 0.02
CCC1(N=N)CC1 → CCC1=NNCC1: 1.79 ± 0.09, -1.15 ± 0.02
C#C[C@H](O)[C@H](O)Cl → OC=C=CC(O)Cl: 3.29 ± 0.02, 0.00 ± 0.02
C=C[C@]1(F)N[C@H]1Cl → FC1=CCNC1Cl: 2.27 ± 0.09, -1.05 ± 0.02
CCCC(=O)P1CCC1 → CCCC1=PCCCO1: 2.99 ± 0.09, -0.03 ± 0.03